Isomers by computed energy, kcal/mol (electronic energies, gas phase; best shapes found)

C=C(C)/C(=N\COC)OCO < COC/N=C1/OCOCC1C < C=N/C(OCO)=C(/C)COC
0.0, 1.5 ± 0.8, 15.2 ± 0.8

---

CPN(O)C=O < CPO/C=N/O < CP1C(O)N1O
0.0, 9.2 ± 0.4, 28.9 ± 0.4

---

CC/C(NCCl)=C(/P)S < CC/C(=N\CCl)C(P)S < C=N[C@@](Cl)(CC)[C@@H](P)S < CC[C@@]1(NCCl)P[C@@H]1S
0.0, 3.1 ± 0.6, 3.6 ± 0.6, 4.5 ± 0.6

---

C=C=NCCC(=O)CC < C=NC(=C)C(C=O)CC < C=NC(=C)/C(=C\C)CO < C=NC(=C)C1(CC)CO1 < CCC12COCN=C1C2
0.0, 1.0 ± 0.6, 11.7 ± 0.6, 19.5 ± 0.6, 28.7 ± 0.6

---

C#C[SiH2]Cl < Cl[SiH]1C=C1 < C=C=[SiH]Cl < ClC1=C[SiH2]1 < [SiH2]=C=CCl
0.0, 6.4 ± 0.3, 25.5 ± 0.3, 43.4 ± 0.3, 57.5 ± 0.3

---

CC1=C[C-](Cl)[S+]=NC1(N)O < CC(=C/C(=S)Cl)/C(N)=N/O < CC1=C(N)N(O)SC(Cl)=C1 < CC1=C[C@@H](Cl)SN2O[C@]12N < C/C(CC(=S)Cl)=C(\N)N=O
0.0, 13.6 ± 0.7, 21.0 ± 0.7, 29.1 ± 0.7, 29.4 ± 0.7